Computed reactions and their energies (gas phase, no zero-point energy; closed-shell steps only; ±0.8 kcal/mol)

reaction, reaction energy (kcal/mol)
CC(C)/C=N\C#CC(N)SN -> CC1(C)CN1C#CC(N)SN | 15.3
CC(C)/C=N\C#CC(N)SN -> C[C@@H]1C=N[C@@H]([C-]2[NH2+][C@@H]2SN)C1 | 21.5